Isomers, calculated energies in kcal/mol (gas phase, no zero-point energy; best shapes found; ±0.5 kcal/mol)

| isomer | energy |
|---|---|
| CC(=O)CC1=CCCOC=C1 | 0 |
| CC/C=C(\C=C=O)CC(C)=O | 3 |
| CC/C=C(/C=C=O)CC(C)=O | 4 |
| CC(=O)C/C(=C/C=O)C1CC1 | 11 |
| CC(=O)CC(/C=C\O)=C1CC1 | 27 |
| C[C@@H]1CC(=C2CC2)[C@@H](C=O)O1 | 28 |

---

| isomer | energy |
|---|---|
| BOC1=CC(C)(CO)C(N)=N1 | 0 |
| BOC1=CC(C)(CO)C(=N)N1 | 6 |
| BOC#CC(C)(CO)C(=N)N | 41 |

---

| isomer | energy |
|---|---|
| O=C(/C=C\CC(F)(F)F)C1CC1 | 0 |
| C=C/C=C(\CC=C)OC(F)(F)F | 12 |
| C=C/C=C(\OC(F)(F)F)C1CC1 | 16 |
| FC(F)(F)OC1(C2CC2)C=CC1 | 27 |

---

| isomer | energy |
|---|---|
| C=C(/C=C/C)C(C)(C)C | 0 |
| C=C(C)C(=C)C(C)(C)C | 2 |
| C=C(C1CC1)C(C)(C)C | 9 |